Computed reactions, easiest found (gas phase, electronic energies; products apart; ±0.7 kcal/mol)

reaction, reaction energy, barrier (kcal/mol)
CN=C=C=CC(S)NCCl -> C=NC(S)C=C=C=NC.Cl | 18.8 | 29.8
CN=C=C=CC(S)NCCl -> CN=C=C=CC([S-])[NH2+]CCl | 21.9 | 36.0
CN=C=C=CC(S)NCCl -> C#C/C=N\C.S=CNCCl | 5.3 | 43.2
CN=C=C=CC(S)NCCl -> CNC1=C=CC(S)N1CCl | -4.0 | 55.7